Isomers, calculated energies in kcal/mol (gas phase, no zero-point energy; best shapes found; from a machine-learned potential, ±0.6 kcal/mol)

| isomer | energy |
|---|---|
| N=C/C(O)=C(/N)F | 0.0 |
| N=C(F)N/C=C/O | 0.3 |
| NC1(F)NC=C1O | 22.6 |
| [CH]NC(N)(F)C=O | 41.9 |

---

| isomer | energy |
|---|---|
| CCc1[nH]ccc1COC | 0.0 |
| CCC1=NCC=C1COC | 11.1 |
| CCC1=C(COC)CC=N1 | 14.0 |
| C/C=C1/NCC=C1COC | 22.0 |